Calculated relative energies of isomers, kcal/mol (gas phase, no zero-point energy; best shapes found; ±0.6 kcal/mol)

CCN(N)C(C)Br < CCN(N)CCBr < C[CH-][NH+](N)CCBr
0.0, 9.8, 66.5

FCC1=NC=CSC1Cl < FCC1=C(Cl)SCC=N1 < FCC1=NC[C@@H]2S[C@]12Cl < C=C/N=C(/CF)C(=S)Cl < FCC1N=C[CH-][S+]=C1Cl
0.0, 3.2, 4.7, 22.6, 31.7